[1,5] hydrogen shift: 25 computed examples (gas phase, electronic energies; closed-shell steps only)

(barrier, reaction energy; kcal/mol)
C=C/C(P)=C\O>>C/C=C(/P)C=O  26.8 ± 0.4  -5.9 ± 0.4
CC1=C(P)C1=O>>CC1=C(O)C1=P  46.0 ± 0.4  12.2 ± 0.4
CNCC(CF)OC(F)=C=S>>C/[NH+]=C/C(CF)O/C(F)=C/[S-]  27.2 ± 2.1  13.2 ± 2.2
O=P(O)(O)OP(=O)(O)OCc1ccc(F)cc1>>O=P([O-])(OCc1ccc(F)cc1)O[P+](O)(O)O  11.3 ± 1.2  10.9 ± 1.2
O=P(O)(O)OP(=O)(O)OC[SiH3]>>O=P([O-])(OC[SiH3])O[P+](O)(O)O  11.3 ± 0.8  10.9 ± 0.8
C=C(/C=C/O)N(C)SCO>>C/C(=C\C=O)N(C)SCO  71.4 ± 0.8  -15.0 ± 0.7
C=C1N=CCN1SCC(=O)F>>Cc1nccn1SCC(=O)F  75.7 ± 0.8  -21.0 ± 0.8
C=CCOP(=O)(O)OP(=O)(O)O>>C=CCOP(=O)([O-])O[P+](O)(O)O  10.9 ± 0.8  9.9 ± 0.8
C=c1[nH]nc2c1=NC(=S)C2>>C=C1N=NC2=C1NC(=S)C2  115.6 ± 0.7  1.6 ± 0.7
O=P(O)(O)OP(=O)(O)OCC1CO1>>O=P([O-])(O)O[P+](O)(O)OCC1CO1  9.9 ± 0.9  9.3 ± 0.9
C[C@H]1N=C(N)/C(=C\O)[C@@H]1N>>CC1=NC(N)=C(CO)C1N  71.2 ± 0.7  6.7 ± 0.7
CCOP(=O)(O)OP(=O)(O)O>>CCOP(=O)([O-])O[P+](O)(O)O  11.7 ± 0.8  11.2 ± 0.8
OC(P)=C=C=CCCl>>OC(=P)C#CCCCl  45.8 ± 0.6  -12.0 ± 0.6
C=NNC(=C/O)/C(C)=N\C>>C=NN/C(C=O)=C(\C)NC  26.7 ± 0.7  -17.1 ± 0.7
CCCOP(=O)(O)OP(=O)(O)O>>CCCOP(=O)([O-])O[P+](O)(O)O  20.7 ± 0.8  17.5 ± 0.8
C/C=C(/NC)C(=N)CNC>>C=C/C(NC)=C(\N)CNC  35.7 ± 0.7  5.3 ± 0.7
C=C/C(CO)=C(/C)O>>C/C=C(/CO)C(C)=O  24.9 ± 0.3  -8.9 ± 0.3
C=C(Br)C(=C)/N=C(/C)CC>>C=C(Br)/C(C)=N/C(C)=C\C  43.0 ± 0.7  -0.6 ± 0.7
NC1(Cl)CN=C(Br)C1=C=O>>NC1(Cl)C=NC(Br)=C1C=O  74.6 ± 0.7  1.5 ± 0.7
C/C=C(\F)C(=O)CCC(=O)F>>C=C/C(F)=C(/O)CCC(=O)F  85.3 ± 0.8  11.5 ± 0.8
O=P(O)(O)OP(=O)(O)OCCCO>>O=P([O-])(O)O[P+](O)(O)OCCCO  10.3 ± 0.9  9.5 ± 0.9
C[Si](C)(C)COP(=O)(O)OP(=O)(O)O>>C[Si](C)(C)CO[P+](O)(O)OP(=O)([O-])O  10.0 ± 1.0  9.1 ± 1.0
O=C(O)COP(=O)(O)OP(=O)(O)O>>O=C(O)COP(=O)([O-])O[P+](O)(O)O  11.1 ± 0.9  10.4 ± 0.9
O=CCOP(=O)(O)OP(=O)(O)O>>O=CCOP(=O)([O-])O[P+](O)(O)O  16.2 ± 0.8  15.6 ± 0.8
O=P(O)(O)OP(=O)(O)OCOC(F)(F)F>>O=P([O-])(OCOC(F)(F)F)O[P+](O)(O)O  10.3 ± 1.1  9.3 ± 1.1